Easiest calculated reactions found for Oc1ccco1, by partner (gas phase, no zero-point energy; relative to separate molecules; products apart, ions in contact)

barrier and reaction energy in eV
methylenetrimethylphosphorane → CP(C)(C)(C)Oc1ccco1   -0.64 ± 0.03   -1.31 ± 0.03
methylborane → CB[C@@H]1C=CO[C@H]1O   0.19 ± 0.02   -0.96 ± 0.02
trimethylamine → C[NH+](C)C.[O-]c1ccco1   0.25 ± 0.03   +0.17 ± 0.03
dimethylborane → CB(C)C1C=COC1=O.[H][H]   0.25 ± 0.03   -0.47 ± 0.03
hydrogen bromide → Br.O=C1CC=CO1   0.33 ± 0.02   -0.44 ± 0.02
nitrone → CN1C[C@@]2(O)OC=C[C@H]2O1   0.71 ± 0.03   -0.90 ± 0.03
vinyl alcohol → C[C@@H](O)[C@H]1C=COC1=O   0.72 ± 0.02   -1.48 ± 0.02
1,3-butadiene → C/C=C/CC1C=CC(=O)O1   0.72 ± 0.02   -1.67 ± 0.02
formonitrile oxide → O[C@@]12C=NO[C@@H]1C=CO2   0.81 ± 0.03   -1.38 ± 0.03
isoprene → CC(C)=CCC1C=CC(=O)O1   0.88 ± 0.02   -1.67 ± 0.02
1-methoxybutadiene → CO[C@@H]1C=CC[C@@]2(O)OC=C[C@@H]12   1.18 ± 0.03   -1.18 ± 0.02
boron trifluoride → O[C@@]1(F)OC=C[C@@H]1B(F)F   1.28 ± 0.03   +0.90 ± 0.03
phenol → O=C1C=CC=C[C@@H]1[C@@H]1C=C(O)OC1   1.40 ± 0.02   +0.32 ± 0.02
methanethiol → CSC1(O)C=CCO1   1.41 ± 0.02   -0.41 ± 0.02
aniline → N=C1C=CC=C[C@@H]1[C@]1(O)CC=CO1   1.85 ± 0.04   +0.54 ± 0.04